Calculated reaction energies (gas phase, no zero-point energy; relative to separate molecules)

From C=CC(=C)OC.CN(C)C1=CCC1
  COC1=CC[C@@]2(N(C)C)CC[C@H]2C1   reaction energy -38.5 ± 0.9 kcal/mol

From C1=CCC1.C=CC(=C)OC
  COC1=CC[C@@H]2CC[C@@H]2C1   reaction energy -45.7 ± 0.4 kcal/mol
  C=C(OC)[C@@H](C)[C@H]1C=CC1   reaction energy -23.5 ± 0.4 kcal/mol

From C1=CCC1.C=CN(C)C
  CN(C)CCC1C=CC1   reaction energy -19.8 ± 0.6 kcal/mol

From C=CN(C)C.O=C(O)C1=CCC1
  C[C@@H](N(C)C)[C@]1(C(=O)O)C=CC1   reaction energy -16.7 ± 0.8 kcal/mol
  C[C@@H]([C@H]1CC=C1C(=O)O)N(C)C   reaction energy -19.3 ± 0.8 kcal/mol